Computed reactions, easiest found (gas phase, no zero-point energy; relative to separate molecules; products apart, ions in contact; closed-shell steps only)

From CC12CNC(Cl)=C1O2

| product | reaction energy (eV) | barrier (eV) |
|---|---|---|
| CC1=C([O-])C(Cl)=[NH+]C1 | -2.42 ± 0.03 | 0.28 ± 0.03 |

From C=C1SC1C(=O)F

| product | reaction energy (eV) | barrier (eV) |
|---|---|---|
| C=C1SC1=C=O.F | 1.81 ± 0.02 | 2.80 ± 0.02 |
| C=C=C(S)C(=O)F | 0.21 ± 0.02 | 2.85 ± 0.09 |
| C=CC(=S)C(=O)F | -0.24 ± 0.02 | 2.97 ± 0.02 |
| C=C=CSC(=O)F | 0.26 ± 0.02 | 2.97 ± 0.02 |
| C#CS/C=C(/O)F | 1.49 ± 0.02 | 3.20 ± 0.02 |

From CP1N/C1=N/OC(=O)O

| product | reaction energy (eV) | barrier (eV) |
|---|---|---|
| CP(NC#N)OC(=O)O | -3.40 ± 0.03 | 1.40 ± 0.03 |
| CPN=C=NOC(=O)O | -0.19 ± 0.03 | 2.12 ± 0.03 |
| CP1=NC=1NOC(=O)O | -0.03 ± 0.03 | 2.93 ± 0.03 |

From NCC(=S)OCl

| product | reaction energy (eV) | barrier (eV) |
|---|---|---|
| NCC(=O)SCl | -2.02 ± 0.02 | 0.63 ± 0.09 |
| Cl.[NH2+]=CC([O-])=S | -1.11 ± 0.02 | 0.81 ± 0.09 |
| O=C1C[NH2+]S1.[Cl-] | 0.40 ± 0.02 | 1.00 ± 0.09 |
| NCC1(Cl)OS1 | -0.62 ± 0.02 | 1.34 ± 0.09 |
| SC1(OCl)CN1 | 0.84 ± 0.02 | 2.40 ± 0.02 |

From CC(CCl)=C1CCCC1

| product | reaction energy (eV) | barrier (eV) |
|---|---|---|
| C=C(C)C1=CCCC1.Cl | 0.58 ± 0.03 | 1.82 ± 0.03 |
| C=C(C)C1(Cl)CCCC1 | 0.00 ± 0.03 | 1.90 ± 0.03 |
| C=CCC(=C)C(C)CCl | 0.84 ± 0.03 | 3.63 ± 0.09 |

From CC1NC=C(N)N(C)O1

| product | reaction energy (eV) | barrier (eV) |
|---|---|---|
| C/N=C(\N)C=N.CC=O | -1.14 ± 0.03 | 0.66 ± 0.03 |
| C=CON(C)C(N)C=N | 0.77 ± 0.03 | 3.13 ± 0.03 |

From C/C(CN)=[NH+]/[B-](F)(F)F

| product | reaction energy (eV) | barrier (eV) |
|---|---|---|
| C=C(C[NH3+])N[B-](F)(F)F | 0.85 ± 0.03 | 1.69 ± 0.03 |
| CC(F)(CN)NB(F)F | 0.71 ± 0.03 | 1.74 ± 0.03 |
| C=C(CN)NB(F)F.F | 1.65 ± 0.03 | 2.53 ± 0.03 |
| CC1(N)C[NH+]1[B-](F)(F)F | 0.51 ± 0.03 | 3.06 ± 0.03 |

From C=C(C)C(=C)C(N)=O

| product | reaction energy (eV) | barrier (eV) |
|---|---|---|
| C=C(C)C(=C)C(=N)O | 0.46 ± 0.02 | 1.98 ± 0.02 |
| C=C=C(C)C.N=C=O | 1.20 ± 0.03 | 2.76 ± 0.03 |
| C=C(C)C1(C)NC1=O | 1.34 ± 0.02 | 2.91 ± 0.02 |
| C=C1CC(N)(O)C1=C | 1.39 ± 0.02 | 2.98 ± 0.02 |
| CC(C(N)=O)=C1CC1 | 0.63 ± 0.02 | 3.15 ± 0.09 |
| C=CC(=C)C.N=C=O | 0.62 ± 0.02 | 3.47 ± 0.02 |
| C=C1C(=O)NCC1C | -0.51 ± 0.02 | 3.66 ± 0.02 |

From CC(Br)=C=N.N#C/C(F)=C\N

| product | reaction energy (eV) | barrier (eV) |
|---|---|---|
| CC(Br)(C#N)C(=N)/C(F)=C\N | -1.64 ± 0.03 | 0.69 ± 0.03 |

From CC/C(=N\C)OCCN

| product | reaction energy (eV) | barrier (eV) |
|---|---|---|
| C=CN.CCC(=O)NC | -0.16 ± 0.03 | 2.19 ± 0.03 |
| C.C=NC(=C)OCCN | 1.19 ± 0.03 | 3.88 ± 0.03 |
| CC/C(=N\C)OC(C)N | -0.43 ± 0.03 | 5.01 ± 0.03 |

From CC(C)[C@@]1(C)C[C@@H](C)[C@@H]1C

| product | reaction energy (eV) | barrier (eV) |
|---|---|---|
| C=C[C@H](C)C[C@H](C)C(C)C | 0.09 ± 0.02 | 2.91 ± 0.09 |
| C=C(C(C)C)C(C)C(C)C | 0.01 ± 0.02 | 3.19 ± 0.09 |

From C[SiH2]N1[C@@H](F)[C@]1(C)Cl

| product | reaction energy (eV) | barrier (eV) |
|---|---|---|
| C=C1C(F)N1[SiH2]C.Cl | 1.27 ± 0.02 | 1.63 ± 0.02 |
| CC1(Cl)C=N1.C[SiH2]F | 0.10 ± 0.02 | 1.91 ± 0.02 |
| C[SiH2]/N=C/C(C)(F)Cl | -0.48 ± 0.02 | 2.47 ± 0.02 |
| C=C(Cl)C(F)N[SiH2]C | -0.47 ± 0.02 | 2.71 ± 0.02 |
| C[SiH2]N1[C@H](Cl)[C@@]1(C)F | -0.02 ± 0.02 | 3.43 ± 0.02 |